Calculated reactions, lowest barriers found (gas phase, no zero-point energy; relative to separate molecules; products apart, ions in contact; closed-shell steps only)

CC(N)(O)/C(O)=N/N

| product | reaction energy (kcal/mol) | barrier (kcal/mol) | kind |
|---|---|---|---|
| CC(=O)/C(O)=N/N.N | +11.2 ± 0.6 | 39.6 ± 0.6 | loss of ammonia |
| C[C@]1(N)O[C@@]1(O)NN | +22.1 ± 0.6 | 40.0 ± 0.6 |  |
| CC(=N)/C(O)=N/N.O | +11.3 ± 0.6 | 56.5 ± 0.6 | loss of water |
| CC(N)=O.O.[C-]#[N+]N | +34.6 ± 0.6 | 64.0 ± 0.6 |  |
| CC(N)=O.N/N=C\O | +2.1 ± 0.6 | 68.1 ± 0.6 |  |

CC1=C(O)C(S)CCC1

| product | reaction energy (kcal/mol) | barrier (kcal/mol) | kind |
|---|---|---|---|
| C[C@H]1CCC[C@@H]2S[C@]12O | +4.2 ± 0.6 | 51.9 ± 0.6 |  |
| C=C1CCCC=C1O.S | +21.0 ± 0.6 | 62.5 ± 0.8 | loss of hydrogen sulfide |
| CC1=C=C(S)CCC1.O | +53.8 ± 0.7 | 83.6 ± 0.6 | loss of water |
| CC(=C=O)CCCCS | +20.7 ± 0.6 | 94.0 ± 0.6 |  |

C=CC(=C)SCS

| product | reaction energy (kcal/mol) | barrier (kcal/mol) | kind |
|---|---|---|---|
| C=CC(C)=S.C=S | +20.2 ± 0.5 | 31.4 ± 0.5 |  |
| SCSC1=CCC1 | +7.6 ± 0.5 | 42.3 ± 0.5 | ring closure (ring of 4) |
| C/C=C1\CSCS1 | -18.7 ± 0.5 | 43.1 ± 0.5 |  |
| C=CC(=C)S.C=S | +25.1 ± 0.5 | 47.4 ± 0.5 |  |
| C=CC1CSCS1 | -15.7 ± 0.5 | 57.9 ± 0.5 |  |
| C=C1CCSCS1 | -18.4 ± 0.5 | 61.2 ± 0.5 |  |
| C=C[C-](C)/[S+]=C/S | +28.1 ± 0.5 | 66.7 ± 2.1 | [1,4] hydrogen shift |

ClCC1=NC1

| product | reaction energy (kcal/mol) | barrier (kcal/mol) | kind |
|---|---|---|---|
| N#CCCCl | -42.6 ± 0.3 | 57.4 ± 2.0 |  |
| [C-]#[N+]CCCl | -19.9 ± 0.4 | 65.9 ± 0.4 |  |
| ClC12CN1C2 | +9.8 ± 0.3 | 67.6 ± 2.0 |  |
| C=C1CN1Cl | +26.8 ± 0.4 | 68.1 ± 2.0 | [1,3] shift of a group |
| [CH2-][N+]#CCCl | +12.2 ± 0.3 | 69.0 ± 0.3 | ring opening |
| C=C1C=N1.Cl | +26.2 ± 0.3 | 69.8 ± 2.0 | loss of hydrogen chloride |
| C=C=NCCl | -12.4 ± 0.3 | 70.6 ± 2.0 |  |
| N=C1CC1Cl | -1.0 ± 0.4 | 74.4 ± 2.0 |  |

NC[C@H]1C[C@H]1[N+](=O)[O-]

| product | reaction energy (kcal/mol) | barrier (kcal/mol) | kind |
|---|---|---|---|
| N/C=C/C/C=[N+](\[O-])O | +1.4 ± 0.6 | 52.5 ± 0.6 |  |
| NCC1C=[N+]([O-])OC1 | -1.6 ± 0.6 | 59.4 ± 0.6 | [1,3] shift of a group |
| C=CC(CN)ON=O | -4.1 ± 0.6 | 61.3 ± 0.6 |  |
| NCC1C/C1=[N+](\[O-])O | +27.6 ± 0.6 | 66.8 ± 0.6 | [1,3] hydrogen shift |
| NCC1C=C1.O=NO | +45.6 ± 0.6 | 68.8 ± 0.6 |  |

CC#CCC(N)C(F)(F)F

| product | reaction energy (kcal/mol) | barrier (kcal/mol) | kind |
|---|---|---|---|
| C=C=CC.N=CC(F)(F)F | +29.2 ± 0.7 | 55.3 ± 0.7 |  |
| CC#CCC(N)=C(F)F.F | +30.2 ± 0.7 | 77.3 ± 0.7 | loss of hydrogen fluoride |
| C/C=C1\CC(C(F)(F)F)N1 | -4.0 ± 0.7 | 94.7 ± 0.8 |  |

CN=C1CCC1.OC#CSCO

| product | reaction energy (kcal/mol) | barrier (kcal/mol) | kind |
|---|---|---|---|
| C=NC1(/C(=C/O)SCO)CCC1 | -50.1 ± 0.8 | 35.3 ± 0.8 | addition |
| CCC/C(=N/C)C(=C=O)SCO | -61.0 ± 0.8 | 38.7 ± 0.8 |  |
| C[N-]C1=CCC1.OC=C=[S+]CO | +36.9 ± 2.2 | 42.1 ± 2.2 | hydrogen transfer between molecules |

CON(C)C(C)(CN)C(C)C

| product | reaction energy (kcal/mol) | barrier (kcal/mol) | kind |
|---|---|---|---|
| C=NC(C)(CN)C(C)C.CO | -18.4 ± 0.8 | 57.9 ± 0.8 | loss of methanol |
| CCC.CON(C)/C(C)=C\N | +13.1 ± 0.8 | 116.8 ± 0.8 |  |

C1CC([C@H]2C[C@@H]2[C@@H]2CO2)C1

| product | reaction energy (kcal/mol) | barrier (kcal/mol) | kind |
|---|---|---|---|
| O=CC[C@H]1C[C@@H]1C1CCC1 | -20.9 ± 0.4 | 58.0 ± 2.1 |  |
| CC(=O)[C@H]1C[C@@H]1C1CCC1 | -31.6 ± 0.4 | 62.4 ± 2.0 |  |

C=C(C(=O)[SiH3])C1CN1

| product | reaction energy (kcal/mol) | barrier (kcal/mol) | kind |
|---|---|---|---|
| C=C(CC=N)C(=O)[SiH3] | -15.7 ± 0.6 | 57.8 ± 2.1 |  |
| C=C(C=O)C1CN1[SiH3] | -16.1 ± 0.6 | 62.1 ± 0.6 |  |
| C=CC(=C)C(=O)[SiH2]N | -37.6 ± 0.6 | 63.5 ± 0.7 |  |
| C/C(=C(\[O-])[SiH3])C1C=[NH+]1 | +64.4 ± 2.1 | 74.5 ± 2.1 | [1,4] hydrogen shift |
| C=C1[C@H]2CN2[C@]1(O)[SiH3] | +17.3 ± 0.6 | 81.8 ± 0.6 |  |
| C=C1CCN[SiH2]C1=O | -46.1 ± 0.6 | 81.9 ± 2.1 |  |

CC(C)(C)CC(N)OC(F)(F)F

| product | reaction energy (kcal/mol) | barrier (kcal/mol) | kind |
|---|---|---|---|
| CC(C)(C)CC=N.OC(F)(F)F | +15.9 ± 0.8 | 27.6 ± 0.8 |  |
| CC(C)(C)/C=C/N.OC(F)(F)F | +17.9 ± 0.8 | 77.6 ± 0.8 |  |
| CC(C)(C)CC(N)=O.FC(F)F | -0.5 ± 0.8 | 118.5 ± 0.8 |  |

[SiH3][C@H]1C[C@H]1Cc1ccccc1

| product | reaction energy (kcal/mol) | barrier (kcal/mol) | kind |
|---|---|---|---|
| C=C(C[SiH3])Cc1ccccc1 | -8.3 ± 0.8 | 67.6 ± 2.2 |  |